Easiest reactions found, calculated (gas phase, electronic energies; machine-learned potential, ±0.6 kcal/mol)

reactant: CC/C(C)=C\C1CN1
product: C=[NH+][CH-]/C=C(/C)CC
reaction energy: +15.0 kcal/mol
barrier: 40.4 kcal/mol

reactant: CC/C(C)=C\C1CN1
product: C/C=C(C)/C=C/NC
reaction energy: -12.4 kcal/mol
barrier: 68.8 kcal/mol

reactant: CC/C(C)=C\C1CN1
product: C=N/C=C\C(C)CC
reaction energy: -8.9 kcal/mol
barrier: 80.0 kcal/mol